Calculated barriers (gas phase, electronic energies; relative to separate molecules; ±0.6 kcal/mol)

# C/C(=N/O)NN.O=CC(F)CF
→ C=C(NN)N(O)[C@H](O)[C@@H](F)CF: Ea = 22 kcal/mol  (addition)
→ C/C(=N/O[C@H](O)[C@H](F)CF)NN: Ea = 29 kcal/mol  (addition)
→ C[C@](N=O)(NN)[C@H](O)[C@H](F)CF: Ea = 31 kcal/mol  (addition)
→ C/C(=N/O[C@H](O)[C@@H](F)CF)NN: Ea = 37 kcal/mol  (addition)

# CC(C=O)C1=NCC1
→ C=NC(=C)C(C)C=O: Ea = 36 kcal/mol  (ring opening)
→ C/C(C=O)=C1\CCN1: Ea = 62 kcal/mol  ([1,3] hydrogen shift)
→ C/C(=C/O)C1=NCC1: Ea = 65 kcal/mol  ([1,3] hydrogen shift)
→ C[C@H]1C2=CCN2[C@H]1O: Ea = 67 kcal/mol
→ C/C(=C\O)C1=NCC1: Ea = 68 kcal/mol  ([1,3] hydrogen shift)